Calculated relative energies of isomers, kcal/mol (gas phase, no zero-point energy; best shapes found; machine-learned potential, ±0.6 kcal/mol)

C=CC1ONC(=O)O1 < C=CC1ON=C(O)O1 < O[C@]12C=C[C@H](ON1)O2 < C[C@H]1[C@@H]2OC(=O)N1O2
0.0, 11.5, 21.1, 21.3

C=CC(C)(/C=C/F)NC < C[C@H]1N(C)[C@]1(C)/C=C/F < CN[C@]1(C)[C@H]2[C@@H]1C[C@H]2F
0.0, 4.4, 5.1

C[C@H]1C[C@@H](O)NC[C@H]1Br < C[C@@H](CC=O)[C@H](Br)CN < C=N[C@H](O)C[C@H](C)CBr
0.0, 12.7, 20.2

CCC1=C(C(C)N)P1 < C/C=C/[C@]1(P)N[C@H]1C ≈ CC=C=C(P)C(C)N
0.0, 2.0, 2.0